Computed reactions, easiest found (electronic energies, gas phase; relative to separate molecules; products apart, ions in contact; closed-shell steps only; from a machine-learned potential)

product, barrier, reaction energy (kcal/mol)

CN1C(=O)SCSC1(C)C
C=C(C)N(C)C(=O)SCS	50 ± 1	14 ± 1
C=C(C)SCS/C(O)=N/C	66 ± 1	27 ± 1
CC(C)N(C)C(=O)SC=S	69 ± 2	9 ± 1
CN(C=O)C(C)(C)SC=S	77 ± 1	14 ± 1
CSCSC(=O)N=C(C)C	91 ± 1	6 ± 1

CC1(C)OC(C=S)=C1Cl
CC(C)=C(Cl)C(=O)C=S	30 ± 1	-15 ± 1  (ring opening)
CC1=[O+]/C(=C\[S-])C1(C)Cl	66 ± 1	36 ± 2  ([1,2] shift of a group)
CC(C)=C(Cl)C(O)=C=S	80 ± 1	-2 ± 1

CNC(Cl)(Br)N(C)C
C/N=C(/Br)N(C)C.Cl	19 ± 1	14 ± 1  (loss of hydrogen chloride)
Br.C/N=C(\Cl)N(C)C	48 ± 1	8 ± 1  (loss of hydrogen bromide)

C[C@@H]1N[C@](F)(Cl)C1=S
CC1N=C(F)C1=S.Cl	34 ± 1	13 ± 1  (loss of hydrogen chloride)
C[C@@]12N[C@](F)(Cl)[C@@H]1S2	50 ± 1	0 ± 1
CC1N=C(Cl)C1=S.F	51 ± 1	10 ± 1  (loss of hydrogen fluoride)
C[C@@H]1N2[C@](F)(Cl)[C@@]12S	64 ± 1	23 ± 1
C[C@@H]1N2[C@](F)(Cl)[C@]12S	68 ± 1	27 ± 1

C=N[C@@H](C)O[C@@](C)(N)C#CC
C#CC.C=NC(C)OC(C)=N	66 ± 1	9 ± 1
C/C=N/C/C(C)=C1\OC1(C)N	71 ± 1	-8 ± 1
C=N[C@@H](C)O[C@@]1(C)N/C1=C/C	95 ± 1	10 ± 1

C[C@@H]1C2=C1S[C@@H](C)BC2
C/C=C1\[C]SC(C)BC1	17 ± 1	0 ± 1  (ring opening)
BCC1=C(SC=C)C1C	32 ± 1	22 ± 1

COP(=O)(OC)OC.c1cc[nH]c1
COP(O)(OC)(OC)n1cccc1	43 ± 1	24 ± 1  (addition)

C=C=CN/C=C(/O)C(O)Br
C=C=CNCC(=O)C(O)Br	59 ± 1	-11 ± 1  ([1,3] hydrogen shift)
C=C1CNC1/C(O)=C(/O)Br	71 ± 2	-4 ± 1

C=C(CN)[C@@H]1C[C@@H]1N
C/C(=C\CC=N)CN	30 ± 1	-13 ± 1
C/C(=C/CC=N)CN	45 ± 1	-12 ± 1
C=C(CN)C(C)C=N	62 ± 1	-12 ± 1

NCN1O[C@@H]2[C@@H]([SiH3])[C@@H]2C1=S
NC/N=C1\S[C@H]1[C@H]([SiH3])C=O	39 ± 1	-21 ± 1
NCSC1=NO[C@@H]2[C@@H]([SiH3])[C@H]12	39 ± 1	0 ± 1  ([1,3] shift of a group)
NC/N=C1\S[C@H]([SiH3])[C@H]1C=O	44 ± 2	-33 ± 1
NC/N=C1/S[C@H]1[C@H]([SiH3])C=O	49 ± 2	-18 ± 1

CC(=O)C/C=C\C=[NH2+]
CC(=O)/C=C\C1C[NH2+]1	62 ± 1	19 ± 1
[CH2+][C@@H]1C[C@@H](/C=C\N)O1	94 ± 2	82 ± 2

CN1NC1(C)C.NN1CC1(O)Br
CN1[NH2+]C1(C)C.NN1CC1=O.[Br-]	6 ± 1	-17 ± 1  (loss of bromide)
CN1NC1(C)C.NNCC(=O)Br	11 ± 1	-29 ± 1